Lowest calculated barriers found (electronic energies, gas phase; relative to separate molecules; products apart, ions in contact; closed-shell steps only)

From CSC(N)C#N.O=c1cncno1
  CS[C@H](C#N)N[C@@H]1NC=NOC1=O   barrier 1.40 ± 0.04 eV, ΔE -0.81 ± 0.04 eV
  CSC(N)=C=NC1NC=NOC1=O   barrier 1.45 ± 0.04 eV, ΔE 0.18 ± 0.04 eV
  CS[C@H](N)C1=NN2C=N[C@@H]1C(=O)O2   barrier 1.57 ± 0.04 eV, ΔE 0.41 ± 0.04 eV
  C=[S+]C(N)C#N.[O-]C1=CN=CNO1   barrier 2.18 ± 0.11 eV, ΔE 2.06 ± 0.10 eV


From C[C@]12C[C@H]1C2(O)O
  CC1(C(=O)O)CC1   barrier 1.39 ± 0.01 eV, ΔE -2.01 ± 0.01 eV
  C[C@@H]1C[C@H]1C(=O)O   barrier 1.43 ± 0.01 eV, ΔE -2.02 ± 0.01 eV
  C[C@@]12C[C@@H]1C2=O.O   barrier 1.83 ± 0.01 eV, ΔE 0.31 ± 0.01 eV
  C=C(C)C=C(O)O   barrier 1.99 ± 0.01 eV, ΔE -1.26 ± 0.01 eV
  C=CC(C)=C(O)O   barrier 2.45 ± 0.01 eV, ΔE -1.21 ± 0.01 eV


From CC1=C(Cl)NN1.OC1NNC1=S
  C[C@H]1NN[C@]1(Cl)SC1=NN[C@H]1O   barrier 0.82 ± 0.04 eV, ΔE -1.00 ± 0.04 eV
  CC1=C(Cl)N([C@]2([S-])N[NH2+][C@@H]2O)N1   barrier 1.22 ± 0.04 eV, ΔE 0.22 ± 0.04 eV
  CC1=NN[C@]1(Cl)S[C@@H]1NN[C@H]1O   barrier 1.27 ± 0.04 eV, ΔE -0.80 ± 0.04 eV
  CC1=C(Cl)NN1[C@]1(S)NN[C@@H]1O   barrier 2.16 ± 0.04 eV, ΔE -0.53 ± 0.04 eV


From C=NC1=C(C(=C)S)C(O)SC1
  OC1SCC2=NCCC(S)=C21   barrier 0.81 ± 0.03 eV, ΔE -1.12 ± 0.03 eV
  C=C=C1/C(=N\CS)CSC1O   barrier 1.39 ± 0.03 eV, ΔE 0.58 ± 0.03 eV
  C=NC1=C(C(C)=S)C(O)SC1   barrier 2.33 ± 0.03 eV, ΔE -0.22 ± 0.03 eV
  C=NC1=CSC(O)/C1=C(/C)S   barrier 2.93 ± 0.03 eV, ΔE -0.18 ± 0.03 eV
  C=NC1=C2[C@@H](OC[C@H]2S)SC1   barrier 3.40 ± 0.03 eV, ΔE -0.02 ± 0.03 eV


From O=C=NC(F)CO
  O=C(F)/N=C/CO   barrier 2.18 ± 0.02 eV, ΔE 0.23 ± 0.02 eV
  OC1=NC(F)CO1   barrier 2.36 ± 0.02 eV, ΔE -0.05 ± 0.02 eV
  F.O=C=N/C=C/O   barrier 2.86 ± 0.02 eV, ΔE 0.63 ± 0.02 eV
  O=C1NC(F)CO1   barrier 2.89 ± 0.02 eV, ΔE -0.75 ± 0.02 eV
  N#CO.O/C=C/F   barrier 3.03 ± 0.02 eV, ΔE 2.13 ± 0.02 eV
  N#CO.O/C=C\F   barrier 3.08 ± 0.02 eV, ΔE 1.94 ± 0.02 eV
  C=O.O=C/N=C\F   barrier 3.17 ± 0.02 eV, ΔE 1.59 ± 0.02 eV
  O=C/N=C(/F)CO   barrier 3.27 ± 0.02 eV, ΔE 0.51 ± 0.02 eV
  C=O.O=C/N=C/F   barrier 3.27 ± 0.02 eV, ΔE 1.64 ± 0.02 eV
  O=C=NC(O)CF   barrier 3.45 ± 0.02 eV, ΔE 0.04 ± 0.02 eV


From C[C@H]1C=C(Cl)S[C@]1(N)F
  CC(/C=C(\S)Cl)C(=N)F   barrier 1.60 ± 0.03 eV, ΔE 0.44 ± 0.03 eV
  CC1C=C(Cl)SC1=N.F   barrier 1.63 ± 0.03 eV, ΔE 0.31 ± 0.03 eV
  CC(CC(=S)Cl)C(=N)F   barrier 1.69 ± 0.03 eV, ΔE 0.11 ± 0.03 eV
  Cc1cc(Cl)sc1N.F   barrier 1.71 ± 0.03 eV, ΔE -0.01 ± 0.03 eV
  C/C(=C/C(=S)Cl)C(N)F   barrier 2.91 ± 0.03 eV, ΔE 0.56 ± 0.03 eV
  C/C(CC(=S)Cl)=C(\N)F   barrier 3.05 ± 0.03 eV, ΔE 0.54 ± 0.03 eV


From CN(CF)CCO
  CN1CC(O)C1.F   barrier 3.09 ± 0.02 eV, ΔE 0.88 ± 0.02 eV
  C=CN(C)CF.O   barrier 3.22 ± 0.02 eV, ΔE 0.37 ± 0.02 eV
  C=CO.CNCF   barrier 3.45 ± 0.02 eV, ΔE 0.73 ± 0.02 eV
  C=NCCO.CF   barrier 4.29 ± 0.02 eV, ΔE 1.00 ± 0.02 eV


From C[C@H]1C[C@@H]2NC=NC(=C2N)O1
  CC1CC=C(N)/C(=N\C=N)O1   barrier 0.37 ± 0.03 eV, ΔE -1.94 ± 0.03 eV
  C=CC[C@@H]1NC=NC(=O)[C@H]1N   barrier 1.87 ± 0.03 eV, ΔE -2.53 ± 0.03 eV